Computed activation energies (gas phase, no zero-point energy; ±0.4 kcal/mol)

CC(=O)[CH2:3][C@@H:1]1CC[C@@H:2]1C=[CH2:4] → CC(=O)/[CH:3]=[CH:1]\CC/[CH:2]=C\[CH3:4] (rearrangement): broken C1-C2, C3-H5; formed C4-H5; barrier 40.3 kcal/mol

CC(=O)[CH2:3][C@@H:1]1CC[C@@H:2]1C=[CH2:4] → CC(=O)/[CH:3]=[CH:1]/CC/[CH:2]=C/[CH3:4] (rearrangement): broken C1-C2, C3-H5; formed C4-H5; barrier 41.5 kcal/mol